Easiest reactions found, calculated (electronic energies, gas phase; relative to separate molecules; products apart, ions in contact; closed-shell steps only)

reaction, barrier, reaction energy (eV)
N=CN1CSCS1 -> N/C=N\CSC=S | 2.06 ± 0.02 | 0.03 ± 0.02
N=CN1CSCS1 -> C1=NCSCSN1 | 2.20 ± 0.02 | 0.28 ± 0.02
N=CN1CSCS1 -> N/C=N/CSC=S | 2.74 ± 0.02 | -0.05 ± 0.02
N=CN1CSCS1 -> C=NSCSC=N | 2.78 ± 0.02 | 0.72 ± 0.02
N=CN1CSCS1 -> C=[S+]N(C=N)C[S-] | 3.12 ± 0.09 | 2.96 ± 0.09
N=CN1CSCS1 -> CSN(C=N)C=S | 3.33 ± 0.09 | 0.18 ± 0.02
NCCC(=O)C(=O)O -> NC/C=C(\O)C(=O)O | 2.01 ± 0.02 | 0.02 ± 0.02
NCCC(=O)C(=O)O -> NCCC(=O)O.[C-]#[O+] | 2.35 ± 0.02 | -0.19 ± 0.02
NCCC(=O)C(=O)O -> C=C(O)C(=O)O.C=N | 2.71 ± 0.02 | 1.02 ± 0.02
BC(=C=C=O)N=C -> BC1=NCC1=C=O | 1.25 ± 0.02 | -0.17 ± 0.02
BC(=C=C=O)N=C -> C/N=C1\BC1=C=O | 2.22 ± 0.02 | -0.47 ± 0.02
NCS[C@@](O)(F)[C@@H](Br)N=O -> NCSC(=O)F.O/N=C/Br | 1.52 ± 0.03 | -0.57 ± 0.03
NCS[C@@](O)(F)[C@@H](Br)N=O -> C=N.O=N[C@H](Br)[C@](O)(F)S | 1.72 ± 0.03 | 1.14 ± 0.03
NCS[C@@](O)(F)[C@@H](Br)N=O -> NCSC(=O)F.[O-]/[NH+]=C\Br | 1.79 ± 0.03 | -0.07 ± 0.03
NCS[C@@](O)(F)[C@@H](Br)N=O -> F.NCSC(=O)C(Br)N=O | 1.79 ± 0.03 | 0.12 ± 0.03
NCS[C@@](O)(F)[C@@H](Br)N=O -> NCS.O=NC(Br)C(=O)F | 1.94 ± 0.03 | 0.51 ± 0.03
NCS[C@@](O)(F)[C@@H](Br)N=O -> F.NCS/C(O)=C(\Br)N=O | 2.45 ± 0.03 | 0.35 ± 0.03
C=CC(=C)C(Cl)(CC)NC -> C=CC(=C)/C(=C/C)NC.Cl | 0.94 ± 0.03 | 0.79 ± 0.03
C=CC(=C)C(Cl)(CC)NC -> C/C=C1\CCCC1(Cl)NC | 3.05 ± 0.09 | -0.77 ± 0.03
C=CC(=C)C(Cl)(CC)NC -> C/C=C1\CCNC1(Cl)CC | 3.38 ± 0.09 | -0.93 ± 0.03
CCCC(=O)/C(C)=C(/C)OC -> CCC/C(OC)=C(\C)C(C)=O | 2.44 ± 0.02 | -0.02 ± 0.02
CC(C)(C)NS.CC1=C(N)C1 -> C[C@@H]1C[C@@]1(N)SNC(C)(C)C | 0.97 ± 0.03 | -2.05 ± 0.03
BrCC1CP1 -> C=CCPBr | 1.79 ± 0.02 | -0.62 ± 0.02
BrCC1CP1 -> C=C(P)CBr | 2.49 ± 0.09 | 0.18 ± 0.02
BrCC1CP1 -> C=PCCBr | 2.75 ± 0.02 | 0.07 ± 0.02
BrCC1CP1 -> BrC1CCP1 | 2.78 ± 0.02 | -0.04 ± 0.02
C#CONCO.OCNO -> C=C(OCNO)ONCO | 1.97 ± 0.03 | -1.81 ± 0.03
CC/C(=N/CF)C(=O)CPC -> CCC1=C([O-])CP(C)[NH+]1CF | 2.11 ± 0.03 | 0.69 ± 0.03
CC/C(=N/CF)C(=O)CPC -> C=C(O)/C(CC)=N\CF.C=P | 2.16 ± 0.03 | 1.71 ± 0.03
NC1(Cl)CSS1 -> Cl.N=C1CSS1 | 0.92 ± 0.02 | 0.35 ± 0.02
NC1(Cl)CSS1 -> N=C(Cl)CSS | 1.09 ± 0.02 | -0.30 ± 0.02
NC1(Cl)CSS1 -> C=S.NC(=S)Cl | 2.59 ± 0.09 | 0.71 ± 0.02
OCN(Br)NSCOCS -> OC/N=[NH+]/SCOCS.[Br-] | 0.15 ± 0.03 | -0.37 ± 0.03
OCN(Br)NSCOCS -> C=S.OCSNN(Br)CO | 1.87 ± 0.03 | 0.93 ± 0.03